Computed reactions, easiest found (gas phase, no zero-point energy; products apart; from a machine-learned potential, ±2 kJ/mol)

**C/C(N)=C(\O)CCS**

| product | reaction energy (kJ/mol) | barrier (kJ/mol) |
|---|---|---|
| C=C(O)C(C)N.C=S | 111 | 171 |
| C[C@@H](N)[C@]1(O)CCS1 | -18 | 209 |
| C=C(N)C(=O)CCS.[H][H] | 84 | 268 |
| CC(N)C(=O)CCS | -39 | 268 |
| C=C/C(O)=C(/C)N.S | 76 | 298 |
| CC(N)=C=CCS.O | 113 | 347 |